Reactions found by calculation (electronic energies, gas phase; relative to separate molecules; ±0.9 kcal/mol)

CC(/N=[CH:2]/S)=[S:1].CS[P:3]12=[CH:4][C:5]1(C)N2>>CS[P:3]1N[C@:5]2(C)[C@H:2](S)N=C(C)[S:1][C@H:4]12
broken P3–C5; formed S1–C4, C2–C5
barrier 15.1 kcal/mol, ΔE -37.1 kcal/mol

CC(=S)/[N:1]=[CH:2]/S.CS[P:3]12=[CH:4][C:5]1([CH3:6])N2>>CS[P:3]1N[C:5](=[CH2:6])[CH:4]1[N:1](C(C)=S)[CH2:2]S
broken P3–C5, C6–H7; formed N1–C4, C2–H7
barrier 43.8 kcal/mol, ΔE -19.8 kcal/mol